Addition, calculated reaction energy and barrier (gas phase, electronic energies; relative to separate molecules; closed-shell steps only; ±0.8 kcal/mol)

(reaction energy, barrier; kcal/mol)
- B/C=C1/CC1C.C=CC1=CCN1 → [BH2-]=C[C@@]1([C@H]2C[NH+]=C2C=C)C[C@H]1C: 2.5, 8.9
- C=CCC.C=NCCS → CCC(C)C/N=C/CS: -29.1, 32.5
- C=CC/C=C/F.CC(S)C(N)=O → CC(S)C(=O)NCCC/C=C/F: -20.1, 69.5
- C=N/C(C)=C/S.O=C1C[SiH2]1 → C/N=C(/C)[C@@H](S)[Si@H]1CC1=O: -29.8, 24.1
- CCC(=N)[SiH3].FCOC1=CN1 → CC[C@@](N)([SiH3])[C@H]1N=C1OCF: -58.9, 0.1
- C=C(C=O)N=N.CN(N)C(=O)O → C=C(N=N)C(O)OC(=O)N(C)N: -7.2, 10.5
- N#C/C(Br)=C/O.NC1(O)CC1 → N=C(OC1(N)CC1)/C(Br)=C/O: -13.0, 54.9
- N#CN1CO1.NN(O)/C=C/O → N=C(O/C=C/N(N)O)N1CO1: -22.9, 46.7
- CN(C)C(=N)F.FCC1C[SiH2]1 → CN(C)[C@@H](F)N[Si@H]1C[C@H]1CF: -31.1, 37.5
- CC(=N)/C=C/F.NC1NN=CO1 → C/C(N)=C/[C@@H](F)C1=NN[C@@H](N)O1: -22.4, 39.1